Calculated relative energies of isomers, kcal/mol (gas phase, electronic energies; best shapes found)

isomer,energy
CC(=O)C1C=CCC=C1,0.0
CC(O)=C1C=CCC=C1,1.9 ± 0.4
CC(=O)C1=C[C@@H]2C[C@@H]2C1,6.7 ± 0.4
C[C@@]1(O)[C@@H]2C=CC=C[C@@H]21,12.6 ± 0.4

---

isomer,energy
CC#CC(N)(F)Cl,0.0
CC(F)=C=C(N)Cl,2.1 ± 0.5
CC(F)(Cl)C#CN,4.8 ± 0.5

---

isomer,energy
CN(C)[C@H]1C=C[C@@H](CF)C=C1,0.0
CN(C)C1=C[C@H]2[C@@H](C1)[C@H]2CF,4.6 ± 0.8
CN(C)[C@@H]1[C@@H]2C=C(CF)C[C@@H]21,8.6 ± 0.8

---

isomer,energy
C/C(N=S)=C(/O)C=C=O,0.0
C/C(=N/S)C(=O)C#CO,27.1 ± 2.1
C/C(N=S)=C(/O)C#CO,35.4 ± 2.1